Lowest calculated barriers found (gas phase, electronic energies; products apart; closed-shell steps only)

Reactions of C=C1OCCC1(C)CO
  C=O.CC1=C(C)OCC1   barrier 38.2 ± 0.4 kcal/mol   ΔE 19.4 ± 0.4 kcal/mol  (loss of formaldehyde)
  C#CC(C)(CO)CCO   barrier 84.5 ± 0.4 kcal/mol   ΔE 29.6 ± 0.4 kcal/mol
  C=C1OCCC1C.C=O   barrier 94.8 ± 0.4 kcal/mol   ΔE 21.8 ± 0.4 kcal/mol  (loss of formaldehyde)

* * *

Reactions of CC(F)CC(=C=O)CN
  C=N.CC(F)CC#CO   barrier 52.4 ± 0.7 kcal/mol   ΔE 52.3 ± 0.6 kcal/mol
  C[C@]1(F)C[C@]1(C=O)CN   barrier 59.4 ± 0.6 kcal/mol   ΔE 4.9 ± 0.6 kcal/mol
  C=CCC(=C=O)CN.F   barrier 63.0 ± 0.6 kcal/mol   ΔE 18.0 ± 0.6 kcal/mol  (loss of hydrogen fluoride)
  C[C@H](F)C[C@H]1CNC1=O   barrier 63.4 ± 0.6 kcal/mol   ΔE -17.3 ± 0.6 kcal/mol
  C[C@H](F)C[C@@H]1CNC1=O   barrier 63.8 ± 0.6 kcal/mol   ΔE -17.9 ± 0.6 kcal/mol
  CC(F)CC1=C(O)NC1   barrier 64.8 ± 0.7 kcal/mol   ΔE 11.0 ± 0.6 kcal/mol
  NC[C@H]1C[C@H](F)CC1=O   barrier 68.1 ± 0.6 kcal/mol   ΔE -21.6 ± 0.6 kcal/mol
  C[C@H](F)C[C@]1(C=O)CN1   barrier 68.1 ± 2.1 kcal/mol   ΔE 4.7 ± 0.6 kcal/mol

* * *

Reactions of COCC1COC(C)=C1S
  COC[C@H]1CO[C@@]2(C)S[C@@H]12   barrier 41.5 ± 0.7 kcal/mol   ΔE -0.5 ± 0.7 kcal/mol
  COC[C@H]1C[C@@]1(S)C(C)=O   barrier 55.5 ± 0.7 kcal/mol   ΔE 7.3 ± 0.7 kcal/mol  ([1,3] shift of a group)
  COC/C(C)=C(\S)C(C)=O   barrier 66.4 ± 0.7 kcal/mol   ΔE 1.8 ± 0.7 kcal/mol
  C=C=C(S)C(CO)COC   barrier 85.2 ± 0.7 kcal/mol   ΔE 31.9 ± 0.7 kcal/mol

* * *

Reactions of CN1[C@H](O)CCC[C@@]1(C)F
  CNC(C)(F)CCCC=O   barrier 45.2 ± 0.7 kcal/mol   ΔE 11.3 ± 0.7 kcal/mol
  C[NH+]1C(O)[CH-]CCC1(C)F   barrier 74.3 ± 0.7 kcal/mol   ΔE 67.8 ± 0.7 kcal/mol  (hydrogen shift)
  CCCC(C)(F)N(C)C=O   barrier 87.8 ± 0.7 kcal/mol   ΔE -0.1 ± 0.7 kcal/mol
  C=NC(C)(F)CCCCO   barrier 95.1 ± 2.1 kcal/mol   ΔE 19.3 ± 0.7 kcal/mol

* * *

Reactions of CCOSOCOC
  C=O.CCOSOC   barrier 77.2 ± 0.6 kcal/mol   ΔE 16.0 ± 0.6 kcal/mol  (loss of formaldehyde)

* * *

Reactions of C=C1CC(C)=CC1(C)O
  C=C1C=C(C)C=C1C.O   barrier 61.4 ± 0.4 kcal/mol   ΔE 6.4 ± 0.4 kcal/mol  (loss of water)
  C=C1C=C(C)CC1=C.O   barrier 63.0 ± 0.4 kcal/mol   ΔE 9.9 ± 0.4 kcal/mol  (loss of water)
  C=C1C[C@H](C)[C@H]2O[C@@]12C   barrier 75.3 ± 0.4 kcal/mol   ΔE 10.3 ± 0.4 kcal/mol
  C=C1C=C(C)C(=C)C1.O   barrier 76.8 ± 0.4 kcal/mol   ΔE 7.0 ± 0.4 kcal/mol  (loss of water)
  C=C1C[C@]2(C)[C@H]1[C@@]2(C)O   barrier 77.9 ± 0.4 kcal/mol   ΔE 33.6 ± 0.4 kcal/mol
  C=C(C)CC(=C)C(C)=O   barrier 84.0 ± 0.5 kcal/mol   ΔE 4.8 ± 0.4 kcal/mol

* * *

Reactions of C=C=C(O)[Si@H]1[C@@H](C)[C@@H]1Cl
  C=C/C(O)=[SiH]/C(Cl)C=C   barrier 46.4 ± 0.6 kcal/mol   ΔE -3.9 ± 0.6 kcal/mol
  C/C=C/Cl.C=C=C=[SiH]O   barrier 52.0 ± 0.7 kcal/mol   ΔE -4.0 ± 0.6 kcal/mol
  C=C=C(O)[SiH](C=C)CCl   barrier 55.9 ± 0.6 kcal/mol   ΔE -17.0 ± 0.6 kcal/mol
  CC(=C=O)[Si@H]1[C@@H](C)[C@@H]1Cl   barrier 62.7 ± 0.7 kcal/mol   ΔE -29.7 ± 0.6 kcal/mol
  C#C/C(O)=[SiH]/C(C)CCl   barrier 68.5 ± 2.1 kcal/mol   ΔE 10.4 ± 0.6 kcal/mol

* * *

Reactions of CC/C=C(C)/N=C(\O)OC
  CCC/C(C)=N\C(=O)OC   barrier 21.8 ± 0.7 kcal/mol   ΔE -15.4 ± 0.7 kcal/mol  ([1,5] hydrogen shift)